Calculated reactions (electronic energies, gas phase; products apart; closed-shell steps only; from a machine-learned potential, ±0.03 eV)

C[C:1](C[CH2:3]ON)(N=[NH:4])[Cl:2]>>C[C:1]1=N[NH:4][CH:3](ON)C1.[ClH:2]
broken C1–Cl2, C3–H5; formed Cl2–H5, C3–N4
ΔE -0.55 eV, barrier 1.89 eV